[4+2] cycloaddition: 6 computed examples (gas phase, electronic energies; relative to separate molecules; ±0.8 kcal/mol)

(barrier, reaction energy; kcal/mol)
NOC1C=CC1.Nc1ncsc(=O)n1 | NO[C@@H]1C[C@H]2[C@@H]1[C@H]1N=C(N)N2C(=O)S1 | 25.1 | -22.3
FC#CC(=S)N1OS1.NC1=COC1=O | NC1=COC12OSC(N1OS1)=C=C2F | 32.3 | 3.0
BrC/C=C/CBr.C=C/C=C/[SiH3] | [SiH3][C@@H]1C=CC[C@@H](CBr)[C@@H]1CBr | 20.7 | -40.1
C=CNCS.CC1=CC1=S | CC1=C2S[C@@H](NCS)C[C@@H]12 | 11.8 | -8.4
C=CN(C)PC.O=C(O)C1=NS1 | CPN(C)C1CN2SC2=C(O)O1 | 23.9 | 5.0
C=C(F)C1=NC1.C=C/C=C/S | C=C(F)[C@@]12CC=C[C@H](S)N1C2 | 14.5 | -43.5